[1,3] hydrogen shift: 5 computed examples (gas phase, electronic energies; closed-shell steps only; from a machine-learned potential, ±0.6 kcal/mol)

barrier, reaction energy in kcal/mol
COOC(=O)CC(N)=O>>COOC(=O)CC(=N)O  47.6  13.4
C=CC(=S)C(CO)SN>>C=C=C(S)C(CO)SN  62.1  18.0
C=C(N)[C@@H](S)[C@H](C)SC>>CS[C@@H](C)[C@H](S)C(C)=N  65.0  -3.8
C1CNC2=NC(C1)CC2>>C1=C2NCCCC(C1)N2  77.9  2.7
N=C1COCC1F>>NC1=C(F)COC1  80.5  2.5